Easiest reactions found, calculated (gas phase, electronic energies; products apart; machine-learned potential)

reaction, barrier, reaction energy (kcal/mol)
C=CC(O)(CC)C(C)=S >> C=C.C=C/C(O)=C(\C)S  43 ± 1  24 ± 1
C=CC(O)(CC)C(C)=S >> C/C=C(\O)C(C)=S.C=C  52 ± 1  16 ± 1
C=CC(O)(CC)C(C)=S >> C=C1S[C@H](C)[C@@]1(O)CC  62 ± 1  -3 ± 1
C=CC(O)(CC)C(C)=S >> C=C1SCCC1(O)CC  66 ± 2  -16 ± 1
C=CC(O)(CC)C(C)=S >> C/C=C(\O)CC.C=C=S  68 ± 1  26 ± 1
C=CC(O)(CC)C(C)=S >> C=CC(=O)C(C)=S.CC  90 ± 1  13 ± 1